Calculated barriers for different R in [R]C=CC(=O)OC with hydroxyborane (addition) (gas phase, no zero-point energy; relative to separate molecules; lowest routes found; machine-learned potential, ±0.6 kcal/mol)

R = silyl: BO.COC(=O)/C=C/[SiH3] → BOC([SiH3])CC(=O)OC

R,barrier / kcal/mol,reaction energy / kcal/mol
chloro,52.5,-15.8
H,51.4,-14.2
methylthio,45.9,-12.3
silyl,52.7,-9.4
methyl,50.3,-14.4